Hydrogen shift: 12 computed examples (gas phase, no zero-point energy; closed-shell steps only; from a machine-learned potential, ±0.6 kcal/mol)

barrier, reaction energy in kcal/mol
C[BH-]1OC(S)=[N+](C)C1=N | CB1OC(S)N(C)C1=N | 50.4 | -11.3
CC1CSC=C1F | CC1=C(F)[CH-][SH+]C1 | 61.3 | 52.6
CB1OCC(C)C1=O | C[BH-]1[O+]=CC(C)C1=O | 63.6 | 36.4
C[C@@](F)(CCl)[C@@H]1BOC1 | C[C@@](F)(CCl)[C@@H]1[BH2-][O+]=C1 | 66.8 | 31.9
CSB1CCN(CCl)CO1 | CS[B-]1=CC[NH+](CCl)CO1 | 68.4 | 57.3
C=C1CCN(C)CC1CC | C=C1CC[NH+](C)C[C-]1CC | 68.7 | 60.5
C[C@@]12C[C@]1(N)CCN2 | C[C@@]12[CH-][C@]1(N)CC[NH2+]2 | 70.1 | 66.1
FC[C@@H]1OCNN2CO[C@@H]12 | FC[C@@H]1OC[NH2+]N2[CH-]O[C@@H]12 | 74.2 | 71.6
CCC1(CS)CCCN1C | CCC1(CS)C[CH-]C[NH+]1C | 77.7 | 73.3
C=C1CN=C(N)NN1 | C=C1[CH-]N=C(N)N[NH2+]1 | 79.8 | 58.0
C=COC1ON=C(C)N1CC | C=COC1=[N+](CC)[C-](C)NO1 | 80.6 | 63.5
C[C@@H]1CON[C@]1(C)CO | C[C-]1CO[NH2+]C1(C)CO | 84.2 | 72.8